Lowest calculated barriers found (gas phase, electronic energies; reactants and products apart; closed-shell steps only; machine-learned potential)

From O=C(Cl)COc1ccccc1

| product | reaction energy (kcal/mol) | barrier (kcal/mol) | kind |
|---|---|---|---|
| Cl.O=C=COc1ccccc1 | +36.5 ± 0.8 | 57.4 ± 0.8 | loss of hydrogen chloride |
| C=C(Cl)OC1C=CC=CC1=O | +39.3 ± 0.8 | 58.2 ± 0.8 | [3,3] sigmatropic shift |
| O=CC(=O)Cl.c1ccccc1 | +13.8 ± 0.8 | 109.2 ± 0.8 |  |

---

From BC.CCCC(=O)Cl

| product | reaction energy (kcal/mol) | barrier (kcal/mol) | kind |
|---|---|---|---|
| CBOC(Cl)CCC | -48.3 ± 0.6 | 5.1 ± 0.6 | addition |
| CBCl.CCCC=O | -27.1 ± 0.6 | 7.5 ± 0.6 |  |
| C.CC1[BH2-][O+]=C(Cl)C1 | -5.3 ± 0.6 | 31.4 ± 0.6 |  |

---

From C=COC.O=C(Cl)Cc1ccc(Cl)cc1

| product | reaction energy (kcal/mol) | barrier (kcal/mol) | kind |
|---|---|---|---|
| CO[C@H](C)[C@H]1C=C(Cl)C=C/C1=C/C(=O)Cl | +1.8 ± 1.1 | 32.0 ± 1.1 | addition |
| COCCO/C(Cl)=C/c1ccc(Cl)cc1 | +7.4 ± 1.1 | 49.5 ± 1.1 | addition |

---

From C=CO.CC(=O)Cl

| product | reaction energy (kcal/mol) | barrier (kcal/mol) | kind |
|---|---|---|---|
| CC(O)(Cl)CC=O | -17.9 ± 0.5 | 19.1 ± 0.5 | addition |
| CC(=O)CC(O)Cl | -21.5 ± 0.5 | 26.8 ± 0.5 |  |
| C=C(Cl)OC(C)O | -0.2 ± 0.5 | 39.0 ± 0.5 | addition |
| C=COC(C)(O)Cl | -2.1 ± 0.5 | 42.8 ± 0.5 | addition |
| C=C(Cl)OCCO | +9.5 ± 0.5 | 52.3 ± 0.5 | addition |

---

From C[C@H](Cl)[C@H]1COC[SiH2]1

| product | reaction energy (kcal/mol) | barrier (kcal/mol) | kind |
|---|---|---|---|
| C=CC1COC[SiH2]1.Cl | +21.2 ± 0.6 | 49.2 ± 0.6 | loss of hydrogen chloride |
| C[C@H]1[SiH2]COC[C@@H]1Cl | -2.5 ± 0.6 | 52.6 ± 0.6 |  |
| C/C=C1/COC[SiH2]1.Cl | +19.5 ± 0.6 | 54.1 ± 0.6 | loss of hydrogen chloride |
| C[C@H](Cl)[C@H]1C[OH+]C[SiH-]1 | +58.4 ± 0.6 | 69.9 ± 0.6 | hydrogen shift |
| C=C([SiH2]CO)C(C)Cl | +7.9 ± 0.6 | 71.2 ± 0.6 |  |
| C[SiH2][C@H](C=O)[C@H](C)Cl | -11.7 ± 0.6 | 80.3 ± 2.1 |  |

---

From C1=CCC=C1.CCCC(=O)Cl

| product | reaction energy (kcal/mol) | barrier (kcal/mol) | kind |
|---|---|---|---|
| CCCC(O)(Cl)C1C=CC=C1 | -6.0 ± 0.8 | 39.1 ± 0.8 | addition |
| CC[C@H](C(=O)Cl)[C@H]1C=CCC1 | -19.7 ± 0.8 | 48.8 ± 2.1 | addition |
| O=C(Cl)CCCC1C=CCC1 | -18.2 ± 0.8 | 56.3 ± 0.8 | addition |
| CC(CC(=O)Cl)C1CC=CC1 | -19.6 ± 0.8 | 88.5 ± 0.8 | addition |

---

From CC(N=O)C(=S)C#N

| product | reaction energy (kcal/mol) | barrier (kcal/mol) | kind |
|---|---|---|---|
| C=CC(=S)C#N.N=O | +22.4 ± 0.6 | 39.4 ± 0.6 |  |
| C/C([NH+]=O)=C(/[S-])C#N | -17.6 ± 0.6 | 51.1 ± 0.6 | [1,2] hydrogen shift |
| C/C(=N/O)C(=S)C#N | -16.8 ± 0.6 | 55.4 ± 0.6 | [1,3] hydrogen shift |
| C/C(N=O)=C(\S)C#N | -7.5 ± 0.6 | 56.3 ± 2.1 | [1,3] hydrogen shift |
| CC1=C(C#N)SN1O | +1.3 ± 0.6 | 57.0 ± 0.6 |  |
| N#CC(=S)CCN=O | +0.3 ± 0.6 | 62.2 ± 2.1 |  |

---

From C=CC(=C)C.O=C(Cl)CC(F)(F)F

| product | reaction energy (kcal/mol) | barrier (kcal/mol) | kind |
|---|---|---|---|
| CC1=CCC(Cl)(CC(F)(F)F)OC1 | -20.8 ± 0.9 | 29.8 ± 0.9 | [4+2] cycloaddition |
| C=CC(=C)CC(O)(Cl)CC(F)(F)F | -8.4 ± 0.9 | 33.8 ± 0.9 | addition |
| C=CC(C)(CCl)C(=O)CC(F)(F)F | -14.2 ± 0.9 | 43.3 ± 0.9 |  |
| C=C=C(C)COC(Cl)CC(F)(F)F | +13.6 ± 0.9 | 57.7 ± 0.9 | addition |

---

From CO/C(O)=C(\Cl)C(=O)CCBr

| product | reaction energy (kcal/mol) | barrier (kcal/mol) | kind |
|---|---|---|---|
| CO.O=C=C(Cl)C(=O)CCBr | +32.9 ± 0.8 | 56.6 ± 0.8 | loss of methanol |
| Br.C=C/C(O)=C(\Cl)C(=O)OC | +10.7 ± 0.8 | 57.4 ± 0.8 | loss of hydrogen bromide |
| CCBr.COC(=O)C(Cl)=C=O | +21.6 ± 0.8 | 70.4 ± 0.8 |  |
| CO/C(O)=C(Cl)/C(O)=C/CBr | +28.4 ± 0.8 | 82.2 ± 0.8 | [1,3] hydrogen shift |

---

From CC(=O)Cl.S

| product | reaction energy (kcal/mol) | barrier (kcal/mol) | kind |
|---|---|---|---|
| CC(=O)S.Cl | -2.2 ± 0.3 | 28.9 ± 0.3 |  |
| CC(O)(S)Cl | -2.2 ± 0.3 | 44.5 ± 0.3 | addition |
| CC=O.SCl | +20.4 ± 0.4 | 76.8 ± 2.0 |  |

---

From CC(=O)C(/N=C\O)C(C)C

| product | reaction energy (kcal/mol) | barrier (kcal/mol) | kind |
|---|---|---|---|
| CC(C)[C@H]1N=CO[C@@]1(C)O | -4.5 ± 0.7 | 42.7 ± 0.7 |  |
| CC(C)C1=N[C@H](O)O[C@H]1C | -0.1 ± 0.7 | 56.1 ± 0.7 |  |

---

From CC(C)CC(=O)Cl

| product | reaction energy (kcal/mol) | barrier (kcal/mol) | kind |
|---|---|---|---|
| CC(C)C=C=O.Cl | +29.5 ± 0.5 | 44.3 ± 0.5 | loss of hydrogen chloride |
| C=C(O)Cl.C=CC | +45.3 ± 0.5 | 65.7 ± 0.5 | loss of propene |
| CC1CC(=O)C1.Cl | +28.0 ± 0.5 | 68.2 ± 0.5 | loss of hydrogen chloride |
| CC(C)/C=C(/O)Cl | +19.9 ± 0.5 | 76.8 ± 0.5 | [1,3] hydrogen shift |
| CC(C)CCl.[C-]#[O+] | +11.4 ± 0.5 | 81.3 ± 0.5 | loss of carbon monoxide |